Calculated relative energies of isomers, kJ/mol (electronic energies, gas phase; best shapes found; from a machine-learned potential)

CC(=O)CNC(O)=S  0
CC(=O)C/N=C(\O)S  71 ± 2
CC(O)/C=N\C(=O)S  84 ± 2
C/C(O)=C\N=C(/O)S  117 ± 2
CC1(O)CN1C(=O)S  123 ± 2

NC1COCC1=O  0
OC1COC=CN1  23 ± 2
NC1COC=CO1  38 ± 2
N=CCOCC=O  86 ± 2
N/C=C/OCC=O  90 ± 2
N=CCO/C=C/O  122 ± 2

Nc1ccc(CS)cc1  0
N=C1C=CC(CS)=CC1  111 ± 3
NC1=CCC2(C=C1)CS2  118 ± 3
N[C@@H]1C=C[C@@]2(C=C1)CS2  138 ± 3
NC1=CC2SCC2=CC1  142 ± 3

CNC(N=C=O)OC  0
CONC(C)N=C=O  116 ± 2
CON1C(O)=NC1C  222 ± 2

CC(C)C(C=N)CO  0
CC(C)/C(=C/N)CO  10 ± 2
C[C@H]1C[C@]1(CN)CO  55 ± 2

CS[C@H](C)[C@@]1(C)ON=C[C@H]1C  0
CS[C@H](C)[C@@H]1CON=C[C@H]1C  30 ± 3
C/C=C(C)\C=N/OC(C)SC  78 ± 3
CS[C@H](C)[C@H](C)/C(C)=C\N=O  110 ± 3
CS[C@H](C)[C@H](C)C(C)=C=NO  121 ± 3
CS[C@@H]1C[C@@](C)(CN=O)[C@H]1C  131 ± 3
C/[S+]=C(\C)[C@H](C)[C@@H](C)/C=N\[O-]  246 ± 9

C[Si](C)(N)CC(=N)C(N)=O  0
C[Si@]1(CN)CC(=N)[C@@H](N)O1  85 ± 3
C[Si@]1(CN)C[C@H](C(N)=O)N1  104 ± 3
C[SiH](CN)CC(=N)C(N)=O  151 ± 3
C[SiH](/C=C(\N)C(N)=O)CN  163 ± 3
C[SiH](CN)CC(=N)C(=N)O  226 ± 3
C[SiH](/C=C(/[NH-])C(N)=O)C[NH3+]  269 ± 3

B/C=C(\N)CCO  0
BC(CO)C(=C)N  62 ± 2
BCC1(N)CCO1  77 ± 2

C=CC(F)c1[bH-]ncn[nH+]1  0
C=C/C(F)=C1\BN=CNN1  64 ± 3
FC1=CC[BH-]2N=CN[NH+]=C21  66 ± 3
C=C/C(F)=C1\[BH-]=NC[NH+]=N1  172 ± 3

NC1CCNC1=O  0
NC1CCN=C1O  53 ± 2
NCCCN=C=O  57 ± 2
CC/N=C(/O)C=N  118 ± 2
N/C=C/C/N=C/O  130 ± 2
O[C@]12NCC[C@H]1N2  157 ± 2
N=CCCN[C]O  232 ± 2
N[C@]12CCN1[C@@H]2O  232 ± 2